Calculated reaction path (gas phase, electronic energies; machine-learned potential, ±0.03 eV)

CC(NN(C)C(C)C)OCl → C/C=N/N(C)C(C)C.OCl

25
reactant, positions in Å
C 2.06 1.32 -2.19
C 1.61 0.32 -1.15
N 0.20 0.35 -1.02
N -0.35 -0.67 -0.21
C -1.55 -1.17 -0.88
C -0.56 -0.25 1.19
C -0.87 -1.46 2.05
C -1.62 0.83 1.37
O 2.18 0.67 0.15
Cl 3.82 0.28 0.22
H 3.15 1.37 -2.22
H 1.68 2.31 -1.94
H 1.69 1.03 -3.17
H 1.92 -0.69 -1.38
H -0.16 1.27 -0.81
H -1.98 -1.98 -0.30
H -1.27 -1.55 -1.85
H -2.32 -0.40 -1.02
H 0.40 0.15 1.50
H -0.81 -1.19 3.10
H -1.87 -1.86 1.87
H -0.14 -2.25 1.86
H -1.65 1.15 2.41
H -1.42 1.72 0.77
H -2.62 0.46 1.11

25
transition state, 1.65 eV above the reactant
C 2.23 0.71 -2.35
C 1.41 -0.15 -1.48
N 0.21 0.13 -1.12
N -0.52 -0.77 -0.33
C -1.90 -0.75 -0.81
C -0.37 -0.45 1.12
C -0.72 -1.69 1.92
C -1.16 0.77 1.58
O 1.51 1.64 0.09
Cl 2.29 2.89 0.87
H 3.22 0.83 -1.91
H 1.78 1.69 -2.47
H 2.34 0.22 -3.32
H 1.74 -1.15 -1.22
H -0.01 1.14 -1.08
H -2.49 -1.41 -0.19
H -1.93 -1.13 -1.83
H -2.35 0.25 -0.79
H 0.69 -0.22 1.23
H -0.50 -1.52 2.97
H -1.78 -1.94 1.84
H -0.14 -2.55 1.58
H -0.88 0.99 2.61
H -0.90 1.65 0.99
H -2.23 0.60 1.55

25
product, 0.11 eV relative to the reactant
C 2.43 0.53 -2.20
C 1.49 -0.34 -1.44
N 0.45 0.14 -0.88
N -0.32 -0.87 -0.19
C -1.66 -0.81 -0.76
C -0.28 -0.56 1.26
C -0.73 -1.79 2.03
C -1.05 0.68 1.68
O -0.14 2.80 -1.13
Cl 1.06 3.48 -0.17
H 3.43 0.45 -1.78
H 2.11 1.57 -2.18
H 2.49 0.19 -3.24
H 1.69 -1.40 -1.36
H 0.04 1.82 -1.03
H -2.31 -1.48 -0.20
H -1.62 -1.16 -1.79
H -2.08 0.20 -0.75
H 0.78 -0.40 1.47
H -0.60 -1.62 3.10
H -1.78 -2.00 1.86
H -0.15 -2.66 1.74
H -0.83 0.90 2.73
H -0.79 1.55 1.09
H -2.13 0.52 1.60

Changing bonds at start, saddle and product (Å; atoms numbered as listed): C2–O9 1.47, 2.39, 3.55; N3–H15 1.02, 1.03, 1.74; O9–H15 2.60, 1.98, 1.00


C[C@@]1(Br)C[C@@]2(C)O[C@@H]12 → CC(=O)[C@H]1C[C@@]1(C)Br

17
reactant, positions in Å
C 1.54 1.37 1.20
C 0.22 0.92 0.62
Br -1.21 2.14 1.18
C 0.12 0.62 -0.90
C -0.35 -0.79 -0.54
C -1.21 -1.72 -1.32
O 0.72 -1.35 0.25
C -0.24 -0.51 0.90
H 1.83 2.34 0.79
H 2.30 0.63 0.93
H 1.48 1.44 2.28
H 1.06 0.65 -1.45
H -0.64 1.22 -1.40
H -1.40 -2.62 -0.74
H -0.72 -2.00 -2.25
H -2.16 -1.24 -1.56
H -0.76 -0.89 1.76

17
transition state, 2.17 eV above the reactant
C 1.30 1.59 1.31
C 0.21 0.87 0.56
Br -1.45 1.92 0.64
C 0.48 0.34 -0.83
C -0.18 -1.17 -0.51
C -1.51 -1.42 -1.19
O 0.72 -2.10 -0.50
C -0.09 -0.55 0.88
H 1.48 2.57 0.88
H 2.21 1.00 1.26
H 1.02 1.72 2.36
H 1.53 0.22 -1.05
H -0.10 0.78 -1.63
H -1.97 -2.30 -0.75
H -1.34 -1.61 -2.25
H -2.18 -0.57 -1.07
H 0.47 -1.10 1.63

17
product, -0.82 eV relative to the reactant
C 1.20 1.54 1.49
C 0.27 0.91 0.50
Br -1.54 1.50 0.75
C 0.72 0.63 -0.89
C -0.58 -1.53 -0.07
C -1.54 -1.43 -1.22
O -0.63 -2.45 0.73
C 0.52 -0.52 0.08
H 1.20 2.62 1.38
H 2.22 1.18 1.32
H 0.91 1.29 2.51
H 1.74 0.90 -1.15
H -0.00 0.73 -1.69
H -2.30 -2.20 -1.12
H -0.99 -1.58 -2.15
H -2.01 -0.45 -1.26
H 1.40 -0.95 0.54

Changing bonds at start, saddle and product (Å; atoms numbered as listed): C4–C5 1.53, 1.68, 2.65; O7–C8 1.43, 2.23, 2.34; C4–C8 2.15, 2.00, 1.52


O=C(O)CC(Cl)CCC[O-] → O=C(O)C/C=C/CCO.[Cl-] (loss of chloride)

20
reactant, positions in Å
O -1.82 -1.37 2.60
C -0.55 -1.14 2.98
C 0.17 -0.10 2.08
C 0.02 -0.54 0.64
C 0.22 0.53 -0.40
Cl 1.93 1.17 -0.39
C -0.06 0.03 -1.81
C 0.01 1.11 -2.84
O -0.47 2.21 -2.74
O 0.65 0.72 -3.97
H -0.43 -0.77 4.03
H 0.11 -2.06 2.95
H 1.22 0.03 2.37
H -0.35 0.86 2.22
H 0.69 -1.38 0.43
H -1.01 -0.90 0.57
H -0.39 1.41 -0.19
H 0.62 -0.78 -2.07
H -1.08 -0.37 -1.82
H 0.63 1.48 -4.56

20
transition state, 0.37 eV above the reactant
O -1.70 -1.23 2.05
C -0.60 -1.05 2.86
C 0.45 -0.19 2.08
C 0.23 -0.58 0.63
C 0.22 0.46 -0.36
Cl 1.99 1.36 -0.63
C -0.11 -0.01 -1.77
C -0.17 1.11 -2.76
O -0.79 2.14 -2.64
O 0.52 0.84 -3.90
H -0.85 -0.53 3.81
H -0.12 -2.00 3.15
H 1.47 -0.33 2.44
H 0.20 0.87 2.19
H 0.80 -1.46 0.32
H -0.98 -0.96 0.94
H -0.36 1.34 -0.08
H 0.60 -0.76 -2.09
H -1.11 -0.46 -1.73
H 0.42 1.63 -4.44

20
product, -1.53 eV relative to the reactant
O -2.14 -1.14 1.85
C -0.94 -1.29 2.58
C 0.10 -0.26 2.18
C 0.47 -0.40 0.74
C 0.17 0.50 -0.20
Cl 3.87 0.56 -1.53
C 0.57 0.37 -1.63
C -0.24 1.22 -2.54
O -0.92 2.18 -2.24
O -0.14 0.83 -3.83
H -1.20 -1.19 3.64
H -0.53 -2.30 2.43
H 0.99 -0.39 2.81
H -0.30 0.74 2.37
H 1.01 -1.29 0.45
H -1.88 -0.91 0.95
H -0.34 1.42 0.08
H 1.64 0.67 -1.74
H 0.55 -0.66 -1.98
H -0.63 1.49 -4.34

Bond lengths, start to saddle to product (Å; atoms in order): C4–H16 1.10, 1.30, 2.41; C5–Cl6 1.82, 2.01, 3.93; O1–H16 2.24, 1.35, 0.96